Substituent effects on [R]c1ccccn1 with hydrogen cyanide (addition), computed (gas phase, electronic energies; relative to separate molecules; lowest routes found; ±3 kJ/mol)

R = trifluoromethyl: C#N.FC(F)(F)c1ccccn1 → N#CC1C=CCN=C1C(F)(F)F

| R | barrier (kJ/mol) | reaction energy (kJ/mol) |
|---|---|---|
| methylthio | 209 | 21 |
| methoxy | 211 | 12 |
| allyl | 215 | 25 |
| carboxymethyl | 217 | 27 |
| trifluoromethyl | 229 | 41 |